Calculated reactions, lowest barriers found (gas phase, no zero-point energy; reactants and products apart; closed-shell steps only; from a machine-learned potential)

{"reactant": "C=C(C/C(C)=C(\\N)CC)SC", "reactions_kcal_mol": [{"product": "C=C(CC(C)=C=N)SC.CC", "barrier": 111.0, "reaction_energy": 30.3, "error": 0.8, "type": "loss of ethane"}]}

{"reactant": "C=N/C(C)=C1\\NN1C", "reactions_kcal_mol": [{"product": "C/N=C1\\NCN=C1C", "barrier": 19.6, "reaction_energy": -73.3, "error": 2.1, "type": "[1,5] shift of a group"}, {"product": "CC1=NCC12NN2C", "barrier": 33.7, "reaction_energy": -8.9, "error": 0.6, "type": "ring closure (ring of 4)"}, {"product": "C/N=C(\\C)C1=NN1C", "barrier": 74.7, "reaction_energy": -2.7, "error": 2.1, "type": "[1,5] hydrogen shift"}]}

{"reactant": "C#C/C=C/CO.ClPC1CC1", "reactions_kcal_mol": [{"product": "C=C(/C=C/CO)P(Cl)C1CC1", "barrier": 33.6, "reaction_energy": -42.7, "error": 2.1, "type": "addition"}, {"product": "C=C=CC(CO)P(Cl)C1CC1", "barrier": 33.8, "reaction_energy": -29.7, "error": 2.1, "type": "addition"}]}

{"reactant": "C#CNC1=NCCC1=C", "reactions_kcal_mol": [{"product": "C#C/N=C1/NCCC1=C", "barrier": 45.4, "reaction_energy": -4.3, "error": 0.6, "type": "[1,3] hydrogen shift"}, {"product": "C=C=NC1=NCCC1=C", "barrier": 73.4, "reaction_energy": -11.0, "error": 0.6}, {"product": "C#CNC1=C(C)CC=N1", "barrier": 76.0, "reaction_energy": 0.8, "error": 0.7, "type": "[1,5] hydrogen shift"}]}

{"reactant": "CC(O)(S)C(=S)C=O", "reactions_kcal_mol": [{"product": "CC(=S)C(=S)C=O.O", "barrier": 35.1, "reaction_energy": 13.8, "error": 0.6, "type": "loss of water"}, {"product": "C[C@@]1(O)S[C@@]1(S)C=O", "barrier": 36.2, "reaction_energy": -2.0, "error": 0.6}, {"product": "CC(=O)C(=S)C=O.S", "barrier": 50.0, "reaction_energy": 13.7, "error": 0.6, "type": "loss of hydrogen sulfide"}, {"product": "CC(=O)S.OC=C=S", "barrier": 53.3, "reaction_energy": 25.1, "error": 2.1}, {"product": "CC(O)(S)[C]S.[C-]#[O+]", "barrier": 62.0, "reaction_energy": 46.4, "error": 0.6, "type": "loss of carbon monoxide"}]}

{"reactant": "NC=C=CCF", "reactions_kcal_mol": [{"product": "N=C/C=C/CF", "barrier": 51.0, "reaction_energy": -18.1, "error": 0.4, "type": "[1,3] hydrogen shift"}, {"product": "N=C/C=C\\CF", "barrier": 51.6, "reaction_energy": -16.5, "error": 0.4, "type": "[1,3] hydrogen shift"}, {"product": "C=C/C(F)=C/N", "barrier": 56.1, "reaction_energy": -20.4, "error": 0.4, "type": "[1,3] shift of a group"}, {"product": "C=CC#CN.F", "barrier": 64.6, "reaction_energy": 11.2, "error": 0.5, "type": "loss of hydrogen fluoride"}, {"product": "N/C=C1/CC1F", "barrier": 72.7, "reaction_energy": 3.9, "error": 2.0}, {"product": "C=C=C=CN.F", "barrier": 73.0, "reaction_energy": 15.2, "error": 0.5, "type": "loss of hydrogen fluoride"}, {"product": "NC(F)C1=CC1", "barrier": 75.8, "reaction_energy": 13.3, "error": 0.4}, {"product": "N=CC#CCF.[H][H]", "barrier": 76.4, "reaction_energy": 34.5, "error": 0.4, "type": "loss of hydrogen"}, {"product": "FC/C=C1/CN1", "barrier": 77.5, "reaction_energy": 9.4, "error": 0.5}]}